Computed reactions, easiest found (electronic energies, gas phase; products apart; closed-shell steps only; ±0.02 eV)

reaction, barrier, reaction energy (eV)
O/N=C(\C[SiH3])c1ccccc1 -> ONC1(c2ccccc2)C[SiH2]1 | 3.03 | +1.29
O=C(O)CC/C=N/O -> O=C1CCC(NO)O1 | 1.95 | +0.15
O=C(O)CC/C=N/O -> ONC1CC=C(O)O1 | 2.51 | +1.17
O=C(O)CC/C=N/O -> N#CCCC(=O)O.O | 2.68 | -1.36
O=C(O)CC/C=N/O -> O=C(O)C/C=C/NO | 3.02 | +0.61
O=C(O)CC/C=N/O -> O/N=C/CC=C(O)O | 3.26 | +1.00
O=C(O)CC/C=N/O -> CC/C=N/O.O=C=O | 3.38 | -0.20
O=C(O)CC/C=N/O -> O.O=C=CC/C=N/O | 3.46 | +1.69